Loss of water: 10 computed examples (gas phase, no zero-point energy; closed-shell steps only; from a machine-learned potential, ±0.6 kcal/mol)

(barrier; kcal/mol)
C[NH+](C)[B-](O)(O)C=O | CN(C)B(O)C=O.O | 33.8
O/C(S)=C(\S)C1(F)CCS1 | FC1(C(S)=C=S)CCS1.O | 45.9
CN(CN)C(=O)CCO | C=CC(=O)N(C)CN.O | 60.8
CN(CCO)C(=O)CCO | C=CC(=O)N(C)CCO.O | 63.0
CC1=CC(O)(Br)CC1 | CC1=CCC(Br)=C1.O | 68.7
CN(CCCO)C(=O)CO | C=CCN(C)C(=O)CO.O | 71.0
CN(CCO)C(=O)CC#N | C=CN(C)C(=O)CC#N.O | 72.9
C/C=C(/CC)C(O)CF | C/C=C(\C=C\F)CC.O | 73.8
C=C(C)[C@@H](O)[C@@H](C)O[SiH3] | C=C(C)/C=C(\C)O[SiH3].O | 76.5
NCCP1CC1O | NCCP1=CC=1.O | 78.9